Calculated reactions (electronic energies, gas phase; relative to separate molecules; closed-shell steps only)

From CC1=CC(S)O1
* CC(=O)/C=C/S, barrier 17.4 ± 0.4 kcal/mol
* C/C(O)=C/C=S, barrier 38.1 ± 0.4 kcal/mol
* CC(=O)CC=S, barrier 39.0 ± 0.4 kcal/mol
* CC1(S)C=CO1, barrier 63.5 ± 0.5 kcal/mol
* C#CC.O=CS, barrier 67.5 ± 0.4 kcal/mol

* * *

From C=C(C)CNS.O=N[C@H]1C[C@H]1O
* CC(C)(CNS)O[C@@H]1C[C@@H]1N=O, barrier 50.5 ± 0.8 kcal/mol

* * *

From CC/N=C\[SiH]1CC1
* C/C=N/C=[SiH]/CC, barrier 55.9 ± 0.5 kcal/mol
* C/C=N\C=[SiH]\CC, barrier 57.1 ± 0.5 kcal/mol
* CCN=C=[SiH]CC, barrier 61.8 ± 0.5 kcal/mol
* C/C=[SiH]/C=N\CC, barrier 64.5 ± 0.5 kcal/mol
* C1=NCC[Si]12CC2.[H][H], barrier 76.6 ± 0.6 kcal/mol

* * *

From N[C@H]1OCO[C@H]1O
* NC(C=O)OCO, barrier 46.2 ± 0.5 kcal/mol
* C=O.N[C@H]1O[C@H]1O, barrier 49.4 ± 0.5 kcal/mol
* N=CC(O)OCO, barrier 61.7 ± 0.5 kcal/mol

* * *

From CNC#C/C(C)=C(/C)O
* CNC=C=C(C)C(C)=O, barrier 32.5 ± 0.6 kcal/mol
* C/C(O)=C(\C)C1=CN1C, barrier 76.2 ± 0.6 kcal/mol

* * *

From C=C1CC1N=C=CS
* N#CC(S)CC1=CC1, barrier 31.2 ± 0.6 kcal/mol
* C=C1C=N/C(=C/S)C1, barrier 34.6 ± 0.6 kcal/mol
* C=C1C=C1.N#CCS, barrier 46.1 ± 0.6 kcal/mol
* C[C@]12C[C@H]1N2C#CS, barrier 55.7 ± 0.6 kcal/mol
* C=C=C/C=N\C=C\S, barrier 56.6 ± 2.1 kcal/mol
* C=C1CC1/N=C\C=S, barrier 56.7 ± 0.6 kcal/mol

* * *

From C#CC(=S)[C@H](O)[Si@@H]1C[C@H]1N
* N[C@@H]1C[Si@]12CC1=C(S1)[C@@H]2O, barrier 54.8 ± 0.8 kcal/mol

* * *

From C[C@]1(O)ON[C@@H]1CS
* CC(=O)O.N=CCS, barrier 41.0 ± 2.1 kcal/mol
* CC(=O)C(CS)NO, barrier 42.5 ± 0.6 kcal/mol
* CC1=C(CS)NO1.O, barrier 68.5 ± 0.6 kcal/mol
* C=C1ONC1CS.O, barrier 69.7 ± 0.6 kcal/mol

* * *

From C[BH-](C)[NH+]1NC2OC21
* C[BH-](C)/[NH+]=C/OC=N, barrier 37.0 ± 2.1 kcal/mol

* * *

From C=C=NOC(CC)C(=C)C
* C=C(C/C(C)=C/CC)N=O, barrier 29.3 ± 0.7 kcal/mol
* C=C(C)/C=C/C.C=C=NO, barrier 61.4 ± 0.7 kcal/mol

* * *

From CC(P)OC1(O)CC1
* CC(O)P.O=C1CC1, barrier 51.2 ± 0.6 kcal/mol
* CC=P.OC1(O)CC1, barrier 52.1 ± 0.6 kcal/mol
* CCC(=O)OC(C)P, barrier 52.4 ± 0.6 kcal/mol
* C=COC1(O)CC1.P, barrier 65.0 ± 0.6 kcal/mol
* CC=O.O=C1CC1.P, barrier 66.7 ± 0.6 kcal/mol
* C=CP.OC1(O)CC1, barrier 67.2 ± 0.6 kcal/mol
* CC(P)OC1=CC1.O, barrier 83.0 ± 0.6 kcal/mol

* * *

From C/C=C1\CN1S.CO[C@H]1O[C@@H]1F
* C/C=C1\C[N+]1(S)C(OC)C([O-])F, barrier 30.1 ± 0.8 kcal/mol